Calculated relative energies of isomers, kJ/mol (gas phase, electronic energies; best shapes found; machine-learned potential)

isomer,energy
CC(=O)C(N)=O,0
C/C(O)=C1/NO1,401 ± 2
C/C([O-])=C1/[NH2+]O1,509 ± 2

isomer,energy
C[C@@]1([C@H](O)OS)CCNS1,0
CCNSC(C)(C=O)OS,70 ± 3
C=C(SNCC)C(O)OS,88 ± 3
CCNS[C@@]1(C)O[C@@H]1OS,135 ± 3

isomer,energy
CSCC=O,0
CC(O)C=S,21 ± 1
CS/C=C/O,35 ± 1
[CH2-]/[S+]=C/CO,189 ± 2

isomer,energy
CNCN1C=CCP1,0
CNC[N+]1=CCC[P-]1,60 ± 2
CNC/N=C/C=C\P,90 ± 2